Loss of hydrogen fluoride: 15 computed examples (gas phase, no zero-point energy; products apart, ions in contact; closed-shell steps only; machine-learned potential, ±0.6 kcal/mol)

(reaction energy; kcal/mol)
- NC1COC=NC1(F)F → F.N=CCO/C=N\[C]F: 78.4
- FC1(CBr)COC(=S)C1 → F.S=C1CC(CBr)=CO1: 12.4
- CC1=C(C(C)F)C(=S)C[SiH2]C1 → C=C1C[SiH2]CC(=S)/C1=C/C.F: 11.8
- CC(C)(N)C(F)S → CC(C)(N)C=S.F: 11.6
- CC(C)/C=C(/F)C#N → CC(C)C#CC#N.F: 19.9
- C=CCN(C)F → C=CCN=C.F: -29.4
- C[C@@]1(N=C=O)C[C@@H]1F → CC1(N=C=O)C=C1.F: 31.6
- N[C@@H](O)[C@H](O)F → F.NC(O)C=O: 13.6
- C[C@@]1(F)C[C@@H](O)[C@@]1(C)O → C=C1C[C@@H](O)[C@@]1(C)O.F: 18.9
- C=C(C)SC(N)F → C=C(C)SC=N.F: 10.3
- C[C@](O)(F)[C@]1(C)C=N1 → CC(=O)C1(C)C=N1.F: 8.3
- CNOC(N)(F)CF → CNOC(=N)CF.F: 11.9
- COC(C)/C(O)=C(\C)F → COC(C)C(C)=C=O.F: 6.6
- COC(C)(C)C(O)F → COC(C)(C)C=O.F: 13.2
- COC([O-])C(F)(F)F → F.O=CC(F)(F)C[O-]: 7.6